Computed reactions, easiest found (gas phase, no zero-point energy; relative to separate molecules; machine-learned potential)

SC#CCOCl.S[C-]1C2O[S+]12

| product | reaction energy (kcal/mol) | barrier (kcal/mol) |
|---|---|---|
| S=C=C(COCl)[C@@H]1OS[C@H]1S | -40.5 ± 0.8 | 14.8 ± 0.8 |
| S=C1SOC1/C(S)=C/COCl | -52.2 ± 0.8 | 15.9 ± 0.8 |
| S=C=C(COCl)C1(S)COS1 | -35.3 ± 0.8 | 17.1 ± 0.8 |
| S[C]C(COCl)S[C-]1C2O[S+]12 | 5.4 ± 0.8 | 28.0 ± 2.2 |